Computed barriers for different R in [R]CC(O)O (loss of hydrogen) (gas phase, electronic energies; products apart; closed-shell steps only; lowest routes found; from a machine-learned potential)

R = methoxymethyl: COCCC(O)O → COCCC(=O)O.[H][H]

| R | barrier (kcal/mol) | reaction energy (kcal/mol) |
|---|---|---|
| allyl | 80.7 ± 0.3 | 8.1 ± 0.3 |
| methoxy | 83.0 ± 0.3 | 11.2 ± 0.2 |
| cyano | 83.9 ± 0.4 | 12.8 ± 0.4 |
| methoxymethyl | 82.9 ± 0.3 | 11.1 ± 0.3 |
| trifluoromethoxy | 83.7 ± 0.7 | 12.6 ± 0.7 |
| fluoro | 82.9 ± 0.4 | 12.2 ± 0.3 |
| methoxycarbonyl | 84.5 ± 0.3 | 12.7 ± 0.3 |
| amino | 82.0 ± 0.4 | 11.5 ± 0.3 |
| methyl | 80.3 ± 0.2 | 7.8 ± 0.2 |
| isopropyl | 80.7 ± 0.3 | 7.5 ± 0.3 |
| fluoromethyl | 85.1 ± 0.5 | 10.2 ± 0.4 |
| carbamoyl | 82.6 ± 0.5 | 11.4 ± 0.5 |
| chloro | 83.4 ± 0.3 | 13.1 ± 0.3 |
| difluoromethyl | 86.2 ± 0.6 | 10.6 ± 0.5 |
| methylthio | 83.1 ± 0.4 | 11.6 ± 0.4 |